Calculated reaction path (electronic energies, gas phase; machine-learned potential, ±3 kJ/mol)

C[C@]1(S)C[C@@]1(F)CBr → CC(=S)C(C)(F)CBr

Start (Å)
C -1.53 -0.08 1.25
C -0.21 -0.32 0.55
S 0.43 -1.99 0.69
C 0.78 0.83 0.47
C 0.04 0.40 -0.75
F -0.97 1.23 -1.15
C 0.73 -0.22 -1.91
Br 1.77 1.10 -2.90
H -2.27 -0.81 0.92
H -1.90 0.92 1.05
H -1.40 -0.19 2.33
H 0.88 -1.87 1.94
H 0.46 1.76 0.92
H 1.83 0.60 0.52
H 0.00 -0.63 -2.62
H 1.42 -0.99 -1.60

Saddle point (Å), 243 kJ/mol above the start
C -1.58 -0.14 1.23
C -0.32 -0.53 0.50
S 0.29 -2.21 0.73
C 0.89 0.73 0.54
C 0.09 0.33 -0.65
F -0.85 1.25 -1.03
C 0.75 -0.28 -1.84
Br 1.88 1.02 -2.73
H -2.40 -0.68 0.76
H -1.79 0.93 1.18
H -1.51 -0.46 2.27
H 0.71 -0.58 1.25
H 0.58 1.61 1.08
H 1.94 0.46 0.53
H 0.01 -0.61 -2.56
H 1.38 -1.11 -1.53

Product (Å), -60 kJ/mol from the start
C -1.86 -0.59 1.00
C -0.48 -0.86 0.48
S 0.29 -2.27 0.71
C 1.32 0.87 0.58
C 0.20 0.29 -0.26
F -0.75 1.30 -0.44
C 0.62 -0.19 -1.63
Br 1.42 1.21 -2.70
H -2.52 -0.36 0.17
H -1.85 0.30 1.63
H -2.23 -1.45 1.55
H 0.94 1.15 1.56
H 1.73 1.74 0.09
H 2.10 0.12 0.71
H -0.24 -0.55 -2.19
H 1.36 -0.98 -1.54

Changing bonds at start, saddle and product (Å; atoms numbered as listed): C2-C4 1.52, 1.74, 2.50; S3-H12 1.34, 1.77, 3.58; C4-H12 3.07, 1.50, 1.09


C=C1/C(=N/C)CC1(C)O → C=C(NC)C(=C)C(C)=O

Start (Å)
C -2.14 0.29 -1.18
C -0.96 0.07 -0.59
C -0.45 0.16 0.79
N -0.93 0.69 1.83
C -0.15 0.60 3.05
C 0.83 -0.60 0.41
C 0.36 -0.52 -1.08
C 1.19 0.42 -1.92
O 0.28 -1.74 -1.78
H -2.28 0.08 -2.23
H -2.97 0.67 -0.60
H 0.85 0.19 2.90
H -0.07 1.59 3.49
H -0.69 -0.03 3.76
H 1.78 -0.12 0.64
H 0.85 -1.62 0.79
H 2.17 -0.01 -2.10
H 0.70 0.59 -2.88
H 1.31 1.38 -1.42
H -0.40 -2.28 -1.37

Saddle point (Å), 182 kJ/mol above the start
C -1.54 1.54 -1.12
C -0.81 0.59 -0.55
C -0.40 0.35 0.86
N -1.03 -0.56 1.55
C -0.33 -1.04 2.73
C 0.96 0.75 0.91
C 0.08 -0.39 -1.16
C 0.94 -0.16 -2.35
O -0.10 -1.65 -0.82
H -1.61 1.62 -2.20
H -2.08 2.26 -0.52
H 0.57 -1.61 2.47
H -0.03 -0.22 3.38
H -0.99 -1.69 3.29
H 1.27 1.59 0.31
H 1.63 0.42 1.70
H 1.78 -0.85 -2.34
H 0.35 -0.37 -3.25
H 1.28 0.87 -2.38
H -0.67 -1.65 -0.01

Product (Å), -61 kJ/mol from the start
C -0.55 1.62 -1.15
C -0.16 0.45 -0.62
C 0.07 0.32 0.85
N -0.51 -0.77 1.45
C -0.20 -1.03 2.84
C 0.76 1.28 1.50
C 0.02 -0.74 -1.50
C -0.03 -0.56 -3.00
O 0.20 -1.85 -1.03
H -0.68 1.74 -2.21
H -0.73 2.47 -0.51
H 0.88 -1.09 3.02
H -0.61 -0.24 3.47
H -0.66 -1.97 3.13
H 1.16 2.12 0.96
H 0.94 1.23 2.56
H 0.20 -1.51 -3.46
H -1.03 -0.25 -3.30
H 0.67 0.20 -3.33
H -0.48 -1.59 0.86

Bond lengths, start to saddle to product (Å; atoms in order): C6-C7 1.56, 2.52, 3.69; O9-H20 0.96, 1.00, 2.03; N4-H20 4.40, 1.93, 1.01


C[C@@]12N[C@@H]1/C2=N\C#CF → CC(=C=NC#CF)C=N

Start (Å)
C 1.95 0.82 -0.58
C 0.47 0.79 -0.63
N -0.43 1.94 -0.55
C -0.66 0.88 0.45
C -0.48 -0.25 -0.42
N -0.61 -1.51 -0.58
C -1.51 -2.15 0.21
C -2.27 -2.82 0.85
F -3.09 -3.53 1.54
H 2.33 -0.15 -0.25
H 2.30 1.60 0.10
H 2.36 1.02 -1.57
H 0.09 2.69 -0.09
H -0.59 1.00 1.52

Saddle point (Å), 124 kJ/mol above the start
C 2.15 0.95 -0.77
C 0.99 0.30 -0.13
N -0.60 1.72 -0.17
C -0.29 0.68 0.66
C -0.01 -0.60 -0.14
N -0.43 -1.81 -0.27
C -1.68 -2.09 0.16
C -2.76 -2.47 0.50
F -3.94 -2.85 0.86
H 2.99 0.25 -0.73
H 2.43 1.86 -0.25
H 1.96 1.17 -1.82
H -0.54 2.59 0.37
H -0.40 0.65 1.74

Product (Å), -171 kJ/mol from the start
C 1.34 0.93 -1.11
C 0.47 0.51 0.05
N 0.18 2.76 0.74
C -0.07 1.53 0.95
C 0.16 -0.75 0.27
N -0.03 -1.93 0.56
C -1.07 -2.67 0.13
C -1.93 -3.45 -0.16
F -2.88 -4.24 -0.50
H 1.67 0.07 -1.68
H 2.20 1.48 -0.74
H 0.78 1.60 -1.76
H -0.27 3.33 1.46
H -0.68 1.16 1.78

Bond lengths, start to saddle to product (Å; atoms in order): C2-N3 1.47, 2.14, 2.37; C4-C5 1.44, 1.53, 2.39